Calculated reactions, lowest barriers found (gas phase, no zero-point energy; reactants and products apart; machine-learned potential)

C=C1N[SiH2]C/C1=C(\C)F
  CC1(F)CC2=C1C[SiH2]N2   ΔE 0.55 ± 0.03 eV; barrier 2.28 ± 0.03 eV  (ring closure (ring of 4))
  CC1=N[SiH2]C/C1=C(\C)F   ΔE -0.11 ± 0.03 eV; barrier 2.79 ± 0.03 eV  ([1,3] hydrogen shift)
  C=C(F)C1=C(C)N[SiH2]C1   ΔE -0.12 ± 0.03 eV; barrier 2.84 ± 0.03 eV  ([1,5] hydrogen shift)
  C=C(F)C(=C)C(=C)N[SiH3]   ΔE 1.09 ± 0.03 eV; barrier 3.24 ± 0.03 eV
  C=C1N[SiH2]C[C@@]12C[C@H]2F   ΔE 0.60 ± 0.03 eV; barrier 3.27 ± 0.03 eV
  C[C@@]1(F)CC2=N[SiH2]C[C@H]21   ΔE 0.39 ± 0.03 eV; barrier 3.87 ± 0.03 eV

---

O=CC1(Cl)OCCO1
  Cl.O=C=C1OCCO1   ΔE 1.81 ± 0.02 eV; barrier 1.82 ± 0.02 eV  (loss of hydrogen chloride)
  Cl[C@@]12OCCO[C@@H]1O2   ΔE 0.71 ± 0.02 eV; barrier 2.17 ± 0.02 eV
  O=CC(=O)OCCCl   ΔE -0.51 ± 0.02 eV; barrier 2.65 ± 0.03 eV
  C1CO1.O=CC(=O)Cl   ΔE 1.38 ± 0.02 eV; barrier 3.27 ± 0.03 eV
  CC=O.O=CC(=O)Cl   ΔE 0.23 ± 0.02 eV; barrier 3.36 ± 0.02 eV  (loss of acetaldehyde)

---

C=C1C(=O)C1(C)F
  CC1(F)CC1=C=O   ΔE -0.78 ± 0.02 eV; barrier 1.20 ± 0.09 eV  ([1,3] shift of a group)
  CC1=C(CF)C1=O   ΔE -0.64 ± 0.02 eV; barrier 2.61 ± 0.02 eV  ([1,3] shift of a group)

---

C=N/C(C)=C(\C)C=O
  C=NC(=C)/C(C)=C\O   ΔE 0.20 ± 0.02 eV; barrier 1.40 ± 0.02 eV  ([1,5] hydrogen shift)
  C=C(C=O)/C(C)=N\C   ΔE 0.11 ± 0.03 eV; barrier 1.56 ± 0.03 eV  ([1,5] hydrogen shift)
  CC1=NCC1(C)C=O   ΔE 0.12 ± 0.03 eV; barrier 1.80 ± 0.03 eV  (ring closure (ring of 4))
  C=N[C@@H]1C[C@@]1(C)C=O   ΔE 0.41 ± 0.02 eV; barrier 3.14 ± 0.09 eV
  C/C(=C/O)C1(C)C=N1   ΔE 1.09 ± 0.02 eV; barrier 3.20 ± 0.03 eV
  CC1=NCCC1C=O   ΔE -0.79 ± 0.03 eV; barrier 3.26 ± 0.02 eV
  C=NC(=C)C(C)C=O   ΔE 0.22 ± 0.03 eV; barrier 3.44 ± 0.03 eV

---

Cl[C@@]1(Br)[C@@H]2CN21
  C=C/N=C(/Cl)Br   ΔE -1.42 ± 0.02 eV; barrier 1.46 ± 0.02 eV
  C=N/C=C(\Cl)Br   ΔE -1.06 ± 0.02 eV; barrier 1.62 ± 0.09 eV
  ClC1CN=C1Br   ΔE -1.14 ± 0.02 eV; barrier 1.73 ± 0.02 eV
  ClC1=NCC1Br   ΔE -1.21 ± 0.02 eV; barrier 2.08 ± 0.03 eV

---

C/C=N/C(=O)Br.P[C@@H]1C[C@@H]1Cl
  CC/N=C(/Br)OP[C@@H]1C[C@@H]1Cl   ΔE -0.61 ± 0.03 eV; barrier 1.60 ± 0.03 eV  (addition)
  C[C@@H](/N=C(\O)Br)[C@]1(Cl)C[C@H]1P   ΔE -0.43 ± 0.03 eV; barrier 1.80 ± 0.03 eV  (addition)
  CCN(P[C@@H]1C[C@@H]1Cl)C(=O)Br   ΔE -1.42 ± 0.03 eV; barrier 2.16 ± 0.03 eV  (addition)
  C/C=N/[C@@H](Br)OP[C@@H]1C[C@@H]1Cl   ΔE -0.61 ± 0.03 eV; barrier 2.52 ± 0.03 eV  (addition)